Isomers by computed energy, kJ/mol (gas phase, no zero-point energy; best shapes found; machine-learned potential, ±3 kJ/mol)

N=C1CCCC(N)(NCS)C1  0
CCCC(=N)CC(=N)NCS  4
CCCC(=N)C/C(N)=N/CS  12
CCCC(=N)C/C(N)=N\CS  18
N=C1CCCC(N)([NH2+]C[S-])C1  80

CCCC1=C(F)OC(C)C1=N  0
CCC/C(C(=O)F)=C1\NC1C  59
CCC[C@]1(C(=O)F)[C@@H]2N[C@@]21C  157
CCC/C(C1=C(C)N1)=C(/O)F  238